Lowest calculated barriers found (electronic energies, gas phase; products apart; closed-shell steps only; machine-learned potential, ±0.6 kcal/mol)

{"reactant": "CS[C@@H]1C[C@@]1(C)NO", "reactions_kcal_mol": [{"product": "CSCC/C(C)=N/O", "barrier": 51.4, "reaction_energy": -21.7}, {"product": "CSC(C)/C(C)=N/O", "barrier": 60.1, "reaction_energy": -23.6}]}

* * *

{"reactant": "CCC1=NCC1(C)N", "reactions_kcal_mol": [{"product": "C=N/C(CC)=C(\\C)N", "barrier": 31.4, "reaction_energy": -0.6, "type": "ring opening"}, {"product": "C=N/C(CC)=C(/C)N", "barrier": 42.6, "reaction_energy": -6.2, "type": "ring opening"}, {"product": "C/C=C1\\NCC1(C)N", "barrier": 80.0, "reaction_energy": 3.7, "type": "[1,3] hydrogen shift"}, {"product": "CC/C(=N/C)C(C)=N", "barrier": 86.7, "reaction_energy": -4.8}]}

* * *

{"reactant": "C=C(F)[C@@H](C)[C@@H](C)CC", "reactions_kcal_mol": [{"product": "C/C=C(/C)F.C/C=C/C", "barrier": 58.0, "reaction_energy": 19.3}, {"product": "C/C=C(/C)F.C=CCC", "barrier": 58.4, "reaction_energy": 21.8}, {"product": "C/C=C(\\C)F.C=CCC", "barrier": 59.2, "reaction_energy": 23.0}, {"product": "C/C=C(\\C)F.C/C=C\\C", "barrier": 61.5, "reaction_energy": 21.6}, {"product": "C=C=C(C)C(C)CC.F", "barrier": 73.9, "reaction_energy": 24.2, "type": "loss of hydrogen fluoride"}, {"product": "C[C@@H]1[C@H](F)CCC[C@@H]1C", "barrier": 116.6, "reaction_energy": -20.8}]}